Calculated reaction energies (electronic energies, gas phase; relative to the pair in contact; products in contact; ±3 kJ/mol)

**C=[N+]([O-])[O-].CN(C)/C=C/CCl**

| product | reaction energy (kJ/mol) | kind |
|---|---|---|
| C=[N+]([O-])OC/C=C/N(C)C.[Cl-] | -46 | substitution at carbon |
| C=C[C]N(C)C.C[N+](=O)[O-].[Cl-] | 82 | loss of chloride |

**CC#N.N#C[NH-]**

| product | reaction energy (kJ/mol) | kind |
|---|---|---|
| CN=C=N.[C-]#N | 110 | substitution at carbon |